Computed reactions, easiest found (gas phase, no zero-point energy; machine-learned potential)

reactant: C=CC1C(=C)N=C1CF
product: C=C=N/C(=C/C=C)CF
barrier: 141 ± 3 kJ/mol
reaction energy: -2 ± 3 kJ/mol

reactant: C=CC1C(=C)N=C1CF
product: C=C=N/C(=C\C=C)CF
barrier: 176 ± 3 kJ/mol
reaction energy: -13 ± 3 kJ/mol

reactant: C=CC1C(=C)N=C1CF
product: FC[C@]12N=C3CC[C@H]1[C@@H]32
barrier: 259 ± 3 kJ/mol
reaction energy: +125 ± 3 kJ/mol

reactant: C=CC1C(=C)N=C1CF
product: C#C/N=C(\C=C\C)CF
barrier: 263 ± 3 kJ/mol
reaction energy: +26 ± 3 kJ/mol

reactant: C=CC1C(=C)N=C1CF
product: C=C[C@]12C[C@H]1N=C2CF
barrier: 296 ± 9 kJ/mol
reaction energy: +73 ± 3 kJ/mol

reactant: C=CC1C(=C)N=C1CF
product: C=CC1=C(CF)N=C1C
barrier: 354 ± 3 kJ/mol
reaction energy: +86 ± 3 kJ/mol